Calculated reactions, lowest barriers found (gas phase, no zero-point energy; products apart; closed-shell steps only; ±0.6 kcal/mol)

From CC(C)(CC=O)NO

| product | barrier (kcal/mol) | reaction energy (kcal/mol) |
|---|---|---|
| CC(C)=CC=O.NO | 58.9 | 19.7 |
| C=C(C)NO.C=CO | 65.2 | 32.4 |
| CNC(C)(O)CC=O | 81.8 | -28.9 |